Computed reactions, easiest found (gas phase, no zero-point energy; reactants and products apart; closed-shell steps only; from a machine-learned potential)

Start: C=C[SiH2]C(O)N(C)C

| product | reaction energy (kJ/mol) | barrier (kJ/mol) | kind |
|---|---|---|---|
| C=C[SiH2]C=O.CNC | 74 ± 2 | 155 ± 2 | loss of dimethylamine |
| CN(C)C1OCC[SiH2]1 | -41 ± 2 | 273 ± 3 |  |
| C[C@H]1O[C@H](N(C)C)[SiH2]1 | 31 ± 2 | 290 ± 2 |  |
| CN(C)C(O)[SiH]1CC1 | 29 ± 2 | 298 ± 9 |  |

Start: C/C(Br)=C(/N)F.C1=NCCC1

| product | reaction energy (kJ/mol) | barrier (kJ/mol) | kind |
|---|---|---|---|
| C=C(Br)[C@](N)(F)[C@H]1CCCN1 | -53 ± 3 | 155 ± 3 | addition |

Start: CCC(S)C(=O)CNC

| product | reaction energy (kJ/mol) | barrier (kJ/mol) | kind |
|---|---|---|---|
| CC[C@H]1S[C@]1(O)CNC | 16 ± 3 | 145 ± 3 |  |
| CC[C@H]1S[C@@]1(O)CNC | 20 ± 3 | 170 ± 3 |  |
| CCC=S.CNCC=O | 119 ± 3 | 284 ± 3 |  |
| CC[C@H](S)[C@@]1(O)CN1C | 73 ± 3 | 291 ± 9 |  |

Start: CCC1=C[C@H]2C[C@@]12O

| product | reaction energy (kJ/mol) | barrier (kJ/mol) | kind |
|---|---|---|---|
| CCC1=C(O)CC=C1 | -203 ± 1 | 98 ± 9 | ring opening |
| CCC1=C(O)[C@@H]2C[C@H]12 | -24 ± 1 | 119 ± 1 | [1,3] shift of a group |
| C=C1CC(CC)=C1O | -105 ± 1 | 248 ± 9 |  |

Start: C=NNCCl.ONCCS

| product | reaction energy (kJ/mol) | barrier (kJ/mol) | kind |
|---|---|---|---|
| ON(CCS)CNNCCl | -65 ± 3 | 173 ± 3 | addition |
| ONCCSCNNCCl | -70 ± 3 | 200 ± 3 | addition |

Start: CPC1=C[Si]1(C)N

| product | reaction energy (kJ/mol) | barrier (kJ/mol) | kind |
|---|---|---|---|
| CP=C=C[SiH](C)N | -14 ± 2 | 183 ± 2 |  |
| C=C(PC)[Si](C)=N | 40 ± 2 | 265 ± 2 |  |

Start: CCC1=C(Cl)[C@@H]2C[C@H]1C2

| product | reaction energy (kJ/mol) | barrier (kJ/mol) | kind |
|---|---|---|---|
| CC[C@]12C[C@H]1CC=C2Cl | -76 ± 3 | 162 ± 9 | [1,3] shift of a group |

Start: NO[C@H]1O[C@@H]1S

| product | reaction energy (kJ/mol) | barrier (kJ/mol) | kind |
|---|---|---|---|
| NOC(S)C=O | -67 ± 2 | 146 ± 2 |  |
| NOC(O)C=S | -62 ± 2 | 154 ± 2 |  |
| NOC([O-])C=[SH+] | 169 ± 2 | 188 ± 2 | ring opening |

Start: C=C=N[C@]1(SC)CO[C@@H]1C

| product | reaction energy (kJ/mol) | barrier (kJ/mol) | kind |
|---|---|---|---|
| C=C/N=C(\COC=C)SC | -48 ± 3 | 184 ± 3 |  |
| C=C/N=C(/COC=C)SC | -45 ± 3 | 214 ± 3 |  |

Start: C=CP(O)COCC

| product | reaction energy (kJ/mol) | barrier (kJ/mol) | kind |
|---|---|---|---|
| C=C.C=CP(O)CO | 82 ± 2 | 304 ± 2 | loss of ethylene |
| CCOCP1OC1C | 55 ± 2 | 311 ± 2 |  |
| C=CP(CO)OCC | 13 ± 2 | 327 ± 3 |  |

Start: C=C([C@H](C)N)[C@H](C)CO

| product | reaction energy (kJ/mol) | barrier (kJ/mol) | kind |
|---|---|---|---|
| C[C@H](N)[C@@]1(C)OC[C@H]1C | 29 ± 3 | 282 ± 3 |  |
| C=C(C)C(=C)C(C)N.O | 49 ± 3 | 291 ± 3 | loss of water |
| C=C(CC)C(C)N.C=O | 95 ± 3 | 399 ± 3 | loss of formaldehyde |
| C=C(C[C@H](C)O)[C@H](C)N | -7 ± 3 | 435 ± 3 |  |

Start: CN1O[C@H]1[C@H](C=O)C[SiH3]

| product | reaction energy (kJ/mol) | barrier (kJ/mol) | kind |
|---|---|---|---|
| C/N=C/C(C=O)C[SiH2]O | -344 ± 3 | 140 ± 4 |  |
| CNC(=O)C(C=O)C[SiH3] | -275 ± 3 | 168 ± 9 |  |
| CN1O[C@H]1[C@@H]1CO[SiH2]C1 | -151 ± 3 | 196 ± 3 |  |
| C=N[C@@H](O)[C@H](C=O)C[SiH3] | -182 ± 3 | 203 ± 3 |  |
| CN(O)/C=C(/C=O)C[SiH3] | -53 ± 3 | 253 ± 3 |  |